[1,3] hydrogen shift, calculated (gas phase, no zero-point energy; closed-shell steps only; from a machine-learned potential)

(barrier; eV)
- C[Si@@H](Cl)[C@]1(C(N)=S)CO1 → C[Si-](Cl)C1(C(N)=S)C[OH+]1: 2.88 ± 0.03
- CC1=NCSN(C)N1 → C=C1NCSN(C)N1: 2.89 ± 0.02
- N=C(N)CCl → NC(N)=CCl: 2.57 ± 0.02
- CC(C=S)OCO → C/C(=C\S)OCO: 2.82 ± 0.02
- CC(=S)[SiH2]C(C)N → C/C(S)=[SiH]/C(C)N: 2.37 ± 0.02
- CC/C(SCO)=C(\N)O → CCC(SCO)C(N)=O: 1.85 ± 0.03
- C#CNC(Br)C(C)=O → C#CN/C(Br)=C(\C)O: 3.12 ± 0.02
- CCC/C([O-])=C/C(=O)C[N+](=O)[O-] → CCCC(=O)CC(=O)C=[N+]([O-])[O-]: 2.63 ± 0.04
- C=CC=C=C(N)O → C=C/C=C\C(=N)O: 1.84 ± 0.02